Calculated reactions, lowest barriers found (gas phase, no zero-point energy; relative to separate molecules; products apart, ions in contact; closed-shell steps only)

reaction, reaction energy, barrier (kcal/mol)
CN=O.NC(N)(N)CCl >> C.NC(N)(CCl)NN=O  -8 ± 1  68 ± 1
CN[C@H]1N[C@H](Cl)O1 >> CN/C=[NH+]\C=O.[Cl-]  -24 ± 1  14 ± 1
CN[C@H]1N[C@H](Cl)O1 >> CNC=N.O=CCl  -5 ± 1  19 ± 1
CN[C@H]1N[C@H](Cl)O1 >> CNC(Cl)OC=N  -10 ± 1  28 ± 1
CN[C@H]1N[C@H](Cl)O1 >> CNC=O.N=CCl  -10 ± 1  37 ± 1
N#C[C@H]1COC[C@]1(N)Cl >> Cl.N#CC1COCC1=N  +18 ± 1  28 ± 1
N#C[C@H]1COC[C@]1(N)Cl >> N=C=CCOCC(=N)Cl  +36 ± 1  51 ± 1
N#C[C@H]1COC[C@]1(N)Cl >> C=C(C#N)C(N)(Cl)CO  +6 ± 1  74 ± 1
ClC1=CC(Br)=COCC1 >> ClC1=CCOCC(Br)=C1  +5 ± 1  38 ± 1
ClC1=CC(Br)=COCC1 >> O=C/C(Br)=C\C1(Cl)CC1  +14 ± 1  56 ± 2
ClC1=CC(Br)=COCC1 >> C=C/C(Cl)=C\C(Br)C=O  +4 ± 1  57 ± 1
ClC1=CC(Br)=COCC1 >> BrC1=COCC=C=C1.Cl  +46 ± 1  78 ± 1